Lowest calculated barriers found (electronic energies, gas phase; products apart; machine-learned potential, ±3 kJ/mol)

CN1C(=C=O)NOC1P

| product | barrier (kJ/mol) | reaction energy (kJ/mol) |
|---|---|---|
| CN(C(=N)C=O)C(=O)P | 68 | -320 |
| CN=C=N.O=CP.[C-]#[O+] | 71 | -179 |